[3,3] sigmatropic shift: 10 computed examples (gas phase, electronic energies; closed-shell steps only)

(barrier, reaction energy; kcal/mol)
C=C(C#CC)C=C=O | C#COC(C)=C=C=C | 72.2 ± 0.3 | 53.3 ± 0.3
C=C(O)OC1[SiH2]NS/C1=N\O | O=C(O)CN(O)C1=C[SiH2]NS1 | 29.6 ± 0.8 | -23.9 ± 0.8
C=C(O)OC=C=NC1CS1 | C#CN(CC(=O)O)C1CS1 | 36.8 ± 0.7 | -21.1 ± 0.7
C=COC(C)=C=C=O | CC#CC(=O)CC=O | 33.2 ± 0.3 | -7.5 ± 0.3
C=N[C@@]1(C)C(=S)[C@@H]1ONC | CNO/C=C1/SCN=C1C | 12.9 ± 0.7 | -48.6 ± 0.7
C=CCN(C)C(O)=C=C(C)N | C=CCC(/C(O)=N\C)=C(/C)N | 31.9 ± 0.8 | -32.8 ± 0.8
NC#C[C@@H](F)[C@@H]1CSCC1=S | NC(=C=CF)SC1=CCSC1 | 27.7 ± 0.8 | 1.9 ± 0.8
C=NC[SiH](C)C=O | C=NCO/C=[SiH]\C | 46.7 ± 0.5 | 37.3 ± 0.5
C/N=C\C(=O)C(C)N=N | C/C=N/NN(C)C=C=O | 48.7 ± 0.7 | 25.1 ± 0.6
C/C=C(\C)C(=S)OC(=S)CO | CC(=C=S)C(C)SC(=O)CO | 34.5 ± 0.8 | -4.1 ± 0.8